Isomers, calculated energies in kcal/mol (electronic energies, gas phase; best shapes found)

isomer,energy
C=CNC(=O)C(F)CN,0.0
CC(=N)C(=O)C(F)CN,11.1 ± 0.6
C=C(N)C(=O)C(F)CN,13.3 ± 0.6
C[C@@]12NC[C@H](F)[C@]1(O)N2,22.4 ± 0.6
C=C1N[C@@]1(O)[C@@H](F)CN,44.3 ± 0.6

---

isomer,energy
CCC1NC(C)=CC1=S,0.0
C/C=C1/NC(CC)C1=S,31.6 ± 0.6
CC#CC(=S)C(N)CC,38.6 ± 0.6
CC=C=C([S-])C(=[NH2+])CC,42.4 ± 0.6
C=C=C=C(S)C(N)CC,51.0 ± 0.6

---

isomer,energy
C=C/N=C/CF,0.0
C=CN/C=C/F,5.1 ± 0.4
FCC1CC=N1,5.3 ± 0.4

---

isomer,energy
FCC1CC=NO1,0.0
O/N=C/C/C=C\F,11.9 ± 0.5
C=CC(CF)N=O,30.2 ± 0.5
O=N[C@@H]1C[C@@H]1CF,31.5 ± 0.5
C=CC/C=[N+](/[O-])F,55.1 ± 0.5

---

isomer,energy
O[C@H]1C[C@H]2CO[C@H]2C1,0.0
C=CC(CO)CC=O,3.1 ± 0.3
C[C@@H]1OC[C@@H]1CC=O,9.1 ± 0.3
CC1[OH+]C[C-]1CC=O,91.7 ± 0.3

---

isomer,energy
C/P=C(\C)C(Br)=C=C(C)NBr,0.0
C=C(C(Br)=C=CNBr)P(C)C,1.6 ± 0.8
C/C(=C(\Br)C#CNBr)P(C)C,4.8 ± 0.8
CC(C(Br)=C=C=NBr)=[PH](C)C,14.8 ± 0.8

---

isomer,energy
CC(=S)CCCS,0.0
CCC(C)(S)C=S,1.9 ± 0.5
CC(S)CCC=S,4.5 ± 0.5
C[C@@]1(S)CC[C@H]1S,5.8 ± 0.5

---

isomer,energy
CCC(=N)C(C)OC,0.0
C/C=C/C(C)(N)OC,0.7 ± 0.6
C=C(OC)C(N)CC,2.8 ± 0.6
CC/C(N)=C(/C)OC,4.1 ± 0.6
CC[C@@H]1N[C@]1(C)OC,12.8 ± 0.6

---

isomer,energy
C=NSC(OC)/C(C)=N/C#N,0.0
C=NSC(OC)C(=C)N=C=N,9.4 ± 0.8
C=C1C(OC)SN(C)N1C#N,22.5 ± 0.8

---

isomer,energy
C=C1CCC(CSC)C1=C,0.0
C#C[C@@H]1CCC[C@@H]1CSC,16.5 ± 0.7
C#CC(=C)C(CC)CSC,28.9 ± 0.7
C#C[C@@]1(C)[C@H](C)[C@H]1CSC,34.8 ± 0.7
C=C1C(=C)C1(CC)CSC,41.3 ± 0.7